Computed reactions and their energies (gas phase, no zero-point energy; from a machine-learned potential, ±0.7 kcal/mol)

reactant: C=CC1=NC=C2[NH:1][C:2]21CO
product: C=CC1=[C:2](CO)C(=[NH:1])C=N1
bonds: broken N1–C2
reaction energy: -64 kcal/mol

reactant: C=C[C:1]1=NC=[C:2]2C1(CO)[NH:3]2
product: C=C[C@@:1]12N=C[C@H:2]3[C@]1(CO)[N:3]23
bonds: broken N3–H4; formed C1–N3, C2–H4
reaction energy: -27 kcal/mol

reactant: C=CC1=NC=[C:1]2N[C:2]12[CH2:3]O
product: C=CC1=[C:2]2N[C:1]2([CH2:3]O)C=N1
bonds: broken C2–C3; formed C1–C3
reaction energy: -1 kcal/mol